Calculated reactions (gas phase, electronic energies; reactants and products apart)

O[C:2](CCC(c1ccccc1)=[NH:1])=[O:3] → O[C:2]1([OH:3])CCC(c2ccccc2)=[N:1]1 (rearrangement): broken N1–H4; formed N1–C2, O3–H4; barrier 202 ± 4 kJ/mol   ΔE 15 ± 4 kJ/mol

O=[C:2](CCC(c1ccccc1)=[NH:1])[OH:3] → O=[C:2]1CCC(c2ccccc2)=[N:1]1.[OH2:3] (loss of water): broken N1–H4, C2–O3; formed N1–C2, O3–H4; barrier 235 ± 4 kJ/mol   ΔE 34 ± 4 kJ/mol

N=C(C[CH2:1][C:2](=O)[OH:3])c1ccccc1 → N=C(C[CH3:1])c1ccccc1.O=[C:2]=[O:3] (loss of carbon dioxide): broken C1–C2, O3–H4; formed C1–H4; barrier 314 ± 4 kJ/mol   ΔE -15 ± 4 kJ/mol

---

C[CH:1]1C(N)=[N:2]1.N[C:3](C(O)=S)=[O:4] → C[C:1]1=C(N)[N:2]1[C:3](N)(C(O)=S)[OH:4] (addition): broken C1–H5; formed N2–C3, H5–O4; barrier 187 ± 3 kJ/mol   ΔE 154 ± 3 kJ/mol

CC1N=C1[NH2:1].O=[C:3](C(O)=S)[NH2:2] → CC1N=C1[NH:1][C:3](=O)C(O)=S.[NH3:2] (exchange): broken N1–H4, N2–C3; formed N1–C3, H4–N2; barrier 196 ± 3 kJ/mol   ΔE 26 ± 3 kJ/mol

CC1C([NH2:2])=[N:1]1.NC(=O)[C:3](O)=[S:4] → C[C@@H]1C(=[NH:2])[N:1]1[S:4][C@@H:3](O)C(N)=O (addition): broken N2–H5; formed N1–S4, H5–C3; barrier 205 ± 3 kJ/mol   ΔE 29 ± 3 kJ/mol

C[CH:1]1N=[C:2]1[NH2:3].O=C(C(O)=S)[NH2:4] → C[CH2:1]N=[C:2]=[NH:3].O=C(C(O)=S)[NH2:4] (exchange): broken C1–C2, N3–H5, N4–H6; formed C1–H6, H5–N4; barrier 238 ± 3 kJ/mol   ΔE -79 ± 3 kJ/mol

---

C=[C:1]1C2=C[O:2][C@@H:3](O)[C@H:4]21 → C=[C:1]=C(C=[O:2])/[CH:4]=[CH:3]\O (rearrangement): broken C1–C4, O2–C3; barrier 54 ± 1 kJ/mol   ΔE -176 ± 1 kJ/mol

C=C1C2=[CH:1]O[C@@H:2]([OH:3])[C@@H:4]12 → C=C1C([CH2:1]O[CH:2]=[O:3])=[CH:4]1 (rearrangement): broken C2–C4, O3–H5; formed C1–H5; barrier 258 ± 2 kJ/mol   ΔE -71 ± 1 kJ/mol

---

NCC[CH:1]=[NH:2].[N+](=[CH2:3])=[N-:4] → NCC[CH:1]1[NH:2][N:4]=N[CH2:3]1 ([3+2] cycloaddition): formed C1–C3, N2–N4; barrier 70 ± 2 kJ/mol   ΔE -100 ± 2 kJ/mol

NCC[CH:1]=[NH:2].[N+](=[CH2:3])=[N-:4] → NCC[CH:1]1[NH:2][CH2:3]N=[N:4]1 ([3+2] cycloaddition): formed C1–N4, N2–C3; barrier 77 ± 2 kJ/mol   ΔE -124 ± 2 kJ/mol

NCC[CH:1]=[NH:2].[N+](=[CH2:3])=[N-:4] → NCC[CH:1]([NH2:2])[N-:4][N+]#[CH:3] (addition): broken C3–H5; formed C1–N4, N2–H5; barrier 129 ± 3 kJ/mol   ΔE 24 ± 2 kJ/mol

C=[N+]=[N-:3].NCC[CH:1]=[NH:2] → C=N[N:3]1[CH:1](CCN)[NH:2]1 ([2+1] cycloaddition): formed C1–N3, N2–N3; barrier 136 ± 2 kJ/mol   ΔE 51 ± 2 kJ/mol

C=[N+]=[N-:2].N=C[CH2:1]CN → C=N[NH:2][CH:1](C=N)CN (addition): broken C1–H3; formed C1–N2, H3–N2; barrier 235 ± 2 kJ/mol   ΔE -67 ± 2 kJ/mol